Easiest computed reactions found for CC(Br)CCl, by partner (gas phase, no zero-point energy; reactants and products apart; closed-shell steps only; from a machine-learned potential)

- dimethylborane → CB(C)[C@@H](Cl)[C@H](C)Br.[H][H] (barrier 36 ± 1 kcal/mol, reaction energy 0 ± 1 kcal/mol)
- N,N-dimethylvinylamine → C=C(C)Br.CC(Cl)N(C)C (barrier 47 ± 1 kcal/mol, reaction energy -2 ± 1 kcal/mol)
- 1-methoxybutadiene → C/C=C\[C@@H](OC)[C@H](Cl)[C@@H](C)Br (barrier 51 ± 1 kcal/mol, reaction energy -17 ± 1 kcal/mol)
- isoprene → C=C(C)[C@@H](C)[C@H](Cl)[C@@H](C)Br (barrier 54 ± 2 kcal/mol, reaction energy -21 ± 1 kcal/mol)
- furan → CC(Br)Cc1ccco1.Cl (barrier 61 ± 1 kcal/mol, reaction energy -10 ± 1 kcal/mol)